Computed reactions, easiest found (gas phase, no zero-point energy; ±0.3 kcal/mol)

**COC/C=C\C=[OH+]**
→ C[O+]1CC=CC1O: barrier 7.3 kcal/mol   ΔE = -2.3 kcal/mol  (ring closure (ring of 5))
→ C/[O+]=C/C/C=C\O: barrier 23.2 kcal/mol   ΔE = -1.8 kcal/mol  ([1,2] hydrogen shift)
→ COCC1C=C[OH+]1: barrier 43.7 kcal/mol   ΔE = +31.7 kcal/mol  (ring closure (ring of 4))